Lowest calculated barriers found (gas phase, no zero-point energy; products apart; from a machine-learned potential, ±0.8 kcal/mol)

reaction, barrier, reaction energy (kcal/mol)
COC/C(CON)=C(/C)N=O>>CO/C=C(CON)/C(C)=N\O  22.6  -17.7
COC/C(CON)=C(/C)N=O>>C=C(CON)C(C)N=O.C=O  50.9  12.8
COC/C(CON)=C(/C)N=O>>CO[C@H]1ON=C(C)[C@H]1CON  53.8  -35.2
COC/C(CON)=C(/C)N=O>>COC/C(C=O)=C(/C)N=O.N  58.5  -32.5